Computed reactions, easiest found (gas phase, no zero-point energy; reactants and products apart; closed-shell steps only; machine-learned potential)

# CN(C)[C@]1(C)CC=C[C@@H]1N=O

| product | reaction energy (kJ/mol) | barrier (kJ/mol) |
|---|---|---|
| CN(C)C1(C)CC=CC=[N+]1[O-] | -58 ± 3 | 89 ± 3 |
| CN(C)C1(C)CC=C/C1=N/O | -95 ± 3 | 259 ± 3 |

# C[C@H]1[C@H](C)P1C

| product | reaction energy (kJ/mol) | barrier (kJ/mol) |
|---|---|---|
| C/C=P(/C)=C\C | 149 ± 2 | 232 ± 9 |
| CC/C(C)=P\C | 6 ± 2 | 266 ± 2 |
| C=PC(C)CC | 24 ± 2 | 278 ± 9 |

# CON[C@](N)(N=O)[C@H](N)Br

| product | reaction energy (kJ/mol) | barrier (kJ/mol) |
|---|---|---|
| Br.CONC(N)(C=N)N=O | 85 ± 3 | 104 ± 3 |
| CON/C(N)=N\O.N=CBr | 33 ± 3 | 139 ± 3 |
| CONC(N)(N[O-])C(=[NH2+])Br | 107 ± 3 | 180 ± 3 |
| CO/N=C(\N=O)C(N)Br.N | 54 ± 9 | 256 ± 3 |
| CON.N=C(N=O)C(N)Br | 92 ± 3 | 354 ± 3 |

# OCOCCC1(O)CS1

| product | reaction energy (kJ/mol) | barrier (kJ/mol) |
|---|---|---|
| O=C(CS)CCOCO | -37 ± 3 | 118 ± 3 |
| C=O.OCCC1(O)CS1 | 74 ± 3 | 203 ± 3 |
| CSC(=O)CCOCO | -64 ± 3 | 246 ± 9 |
| OCOCCC(=S)CO | 18 ± 3 | 285 ± 3 |

# C1SO[C@H]2O[C@@H]12.C=CC1N[SiH2]1

| product | reaction energy (kJ/mol) | barrier (kJ/mol) |
|---|---|---|
| C=C[C@@H]1N[SiH2]O[C@H]2O[C@H]2CS1 | -389 ± 3 | 65 ± 3 |

# C=C(CC)C(=O)CN

| product | reaction energy (kJ/mol) | barrier (kJ/mol) |
|---|---|---|
| C=N.CCC(C)=C=O | 125 ± 2 | 263 ± 2 |
| C=C(CC)C1(O)CN1 | 97 ± 2 | 263 ± 2 |
| CCC1(C)NCC1=O | 30 ± 2 | 283 ± 9 |
| C=C(CC)/C(O)=C\N | 46 ± 2 | 283 ± 2 |
| C/C=C1/CC1(O)CN | 130 ± 2 | 311 ± 9 |

# C=C=NC(=C=N)CC

| product | reaction energy (kJ/mol) | barrier (kJ/mol) |
|---|---|---|
| CC#N.CC=C=C=N | 9 ± 2 | 205 ± 2 |
| C=C=NC1(CC)C=N1 | 53 ± 2 | 261 ± 2 |
| CCC1=NC=CC1=N | -159 ± 2 | 299 ± 2 |

# CSC/N=C(/Cl)CN

| product | reaction energy (kJ/mol) | barrier (kJ/mol) |
|---|---|---|
| C=NC(Cl)CN.C=S | 120 ± 2 | 200 ± 2 |
| C=C(Cl)/N=C/SC.N | 28 ± 2 | 232 ± 2 |

# CC1=NC/1=N\CF.CC1C(Cl)=C1Cl

| product | reaction energy (kJ/mol) | barrier (kJ/mol) |
|---|---|---|
| CC1=C(Cl)[C@]1(Cl)N1/C(=N\CF)[C@@H]1C | -139 ± 4 | 105 ± 4 |

# C/C=C(\N)P(C)C

| product | reaction energy (kJ/mol) | barrier (kJ/mol) |
|---|---|---|
| CCC(=N)P(C)C | -5 ± 2 | 281 ± 2 |
| CCC1(N)CP1C | 24 ± 2 | 293 ± 2 |
| C.CC1C(=N)P1C | 131 ± 2 | 349 ± 2 |

# O/C=C\C#CSCO

| product | reaction energy (kJ/mol) | barrier (kJ/mol) |
|---|---|---|
| C=O.O/C=C\C=C=S | 47 ± 2 | 141 ± 2 |
| O=CC=C=CSCO | -9 ± 2 | 156 ± 2 |
| C=O.O/C=C\C#CS | 91 ± 2 | 217 ± 2 |

# CC[C@H]1O[C@@H](C)C1=O

| product | reaction energy (kJ/mol) | barrier (kJ/mol) |
|---|---|---|
| CC=O.CCC=C=O | 50 ± 1 | 248 ± 8 |